Easiest reactions found, calculated (electronic energies, gas phase; products apart; ±0.7 kcal/mol)

From C[C@@H]1CS[C@H](O)C1
* CC(CS)CC=O, barrier 50 kcal/mol; energy change 10 kcal/mol
* CC(C)CSC=O, barrier 90 kcal/mol; energy change 1 kcal/mol


From CO[C@@H]1CCC[C@H]1OS(=O)(=O)O
* CO[C@@H]1CCC[C@H]1[OH+]S(=O)(=O)[O-], barrier 40 kcal/mol; energy change 16 kcal/mol  ([1,3] hydrogen shift)
* COC1=CCCC1.O=S(=O)(O)O, barrier 43 kcal/mol; energy change 15 kcal/mol


From C/C=C/[C@@](N)(S)[C@H](C)CC
* C/C=C/[C@@]([NH3+])([S-])[C@H](C)CC, barrier 32 kcal/mol; energy change 19 kcal/mol  ([1,3] hydrogen shift)
* C/C=C/C(N)=S.CCCC, barrier 70 kcal/mol; energy change 0 kcal/mol